Isomers by computed energy, kcal/mol (electronic energies, gas phase; best shapes found; ±0.6 kcal/mol)

CC(=O)CCC(=O)CNC(C)=O  0.0
CC(=O)NCC1(O)CC=C(C)O1  6.2
C=C1CCC(O)(CNC(C)=O)O1  8.2
C=C(O)CCC(=O)CNC(C)=O  14.8
CC(=O)CCC(=O)C/N=C(/C)O  16.6

---

C[C@@H]1O[C@H](F)C1=N  0.0
CC1C=C(F)NO1  28.0
CC1ON/C1=C\F  48.2

---

O=C(CF)COC(F)(F)F  0.0
O/C(=C/F)COC(F)(F)F  9.5
O/C(=C/OC(F)(F)F)CF  10.4

---

CO[C@@H]1CC[C@H](N)O1  0.0
COC(O)CCC=N  7.9
COC(N)CCC=O  8.1
CO/C=C/CC(N)O  16.9
CO/C=C\CC(N)O  16.9

---

CC1=CCN=CO1  0.0
CC1=CC=NCO1  1.9
C[C@@]12C=CN[C@@H]1O2  16.2
CC(=O)C1C=NC1  18.1
C=C1OCN2CC12  25.7
C=C=CC/N=C\O  30.2

---

C=CC/C(O)=C/P(=O)(OC)OC  0.0
C=CCC(=O)CP(=O)(OC)OC  0.7
COP1(OC)=CC(=O)CCCO1  20.1
C=C/C=C1/CP(O)(OC)(OC)O1  26.4

---

CC(=O)/C(C)=C(/C=O)OC#N  0.0
C/C(OC#N)=C(\C)C(=O)C=O  1.0
C=C(C(C)=O)C1(C=O)OC1=N  7.8
C=C(O)/C(C)=C(/C=O)OC#N  10.2
C[C@@]1([C@@H](C=O)OC#N)CC1=O  24.0

---

C#CC1(S)COCO1  0.0
C#CC(=S)OCOC  3.3
COCOC=C=C=S  3.6
SC1=C=CCOCO1  8.1

---

CCCC(=O)CBr  0.0
CC/C=C(\O)CBr  8.3
CCC/C(O)=C\Br  11.3
CC[C@@H]1O[C@@H]1CBr  23.1

---

C#CC(O)C(=O)CCCF  0.0
C#CC(O)CC(=O)CCF  0.1
C#C[C@@H](O)[C@H]1O[C@@H]1CCF  24.6